Lowest calculated barriers found (gas phase, electronic energies; reactants and products apart; closed-shell steps only; from a machine-learned potential)

Reactions of COCC1(C(=S)Br)C=C[SiH2]C1

| product | reaction energy (kcal/mol) | barrier (kcal/mol) | kind |
|---|---|---|---|
| COCC12C=C[SiH](C1)[SH+][C-]2Br | 34 ± 1 | 52 ± 1 |  |
| CO/C=C1/C=C[SiH2]C1.S=CBr | 20 ± 1 | 59 ± 1 |  |
| CO[Si@H]1C=C[C@](C)(C(=S)Br)C1 | -41 ± 1 | 93 ± 1 |  |
| C=C1[SiH2]CC(COC)=C(Br)S1 | 1 ± 1 | 97 ± 2 |  |

Reactions of C#CC#CC.O=C1CSOO1

| product | reaction energy (kcal/mol) | barrier (kcal/mol) | kind |
|---|---|---|---|
| C#CC(=C=C)C1(O)CSOO1 | 0 ± 1 | 41 ± 1 | addition |
| CC1=C=C=CC2(CSOO2)O1 | 19 ± 1 | 46 ± 1 | [4+2] cycloaddition |